Isomers, calculated energies in kcal/mol (electronic energies, gas phase; best shapes found)

| isomer | energy |
|---|---|
| COC(=S)CNC=N | 0.0 |
| CO/N=C/C(=S)CN | 40.6 ± 0.6 |
| CO/N=C/NCC=S | 47.5 ± 0.6 |
| CONC1NCC1=S | 64.6 ± 0.6 |
| CON[C@@H]1N2C[C@]12S | 86.5 ± 0.6 |

| isomer | energy |
|---|---|
| C/N=C1/CCOC(C)=C1N | 0.0 |
| C=C/C(=N/C)C(N)C(C)=O | 4.6 ± 0.7 |
| C/N=C1/[C@@H](C)N[C@H]1C(C)=O | 8.0 ± 0.7 |

| isomer | energy |
|---|---|
| C=C1CCCC=C1S | 0.0 |
| C=C1CCCCC1=S | 0.6 ± 0.6 |
| C[C@@]12C[C@@H]1CCC2=S | 4.9 ± 0.6 |
| C1=C2CSC2CCC1 | 5.0 ± 0.6 |
| C=C1CC[C@@H]2C[C@]12S | 12.7 ± 0.6 |
| CC12CCCC=C1S2 | 19.3 ± 0.6 |
| C=CCC(=S)C(=C)C | 20.1 ± 0.6 |

| isomer | energy |
|---|---|
| CNB1OC1C | 0.0 |
| CNB(C)C=O | 2.0 ± 0.4 |
| C=[NH+][BH-](C)C=O | 31.2 ± 0.4 |
| CB1C(O)N1C | 33.2 ± 0.4 |
| C=[B-](C=[OH+])NC | 52.1 ± 2.0 |

| isomer | energy |
|---|---|
| C[C@H](CN)[C@H](C#N)P(C)C | 0.0 |
| C/C(=C\N)C(C=N)P(C)C | 16.4 ± 0.7 |
| C[C@@H]1[C@H](N)C(=N)[C@@H]1P(C)C | 18.6 ± 0.7 |
| C=CC(/C(N)=C/N)P(C)C | 18.8 ± 0.7 |
| C[C@H]1C(P(C)C)=C(N)[C@H]1N | 20.2 ± 0.7 |

| isomer | energy |
|---|---|
| C/N=C/SCC(C)(O)Br | 0.0 |
| C=NCSCC(C)(O)Br | 10.5 ± 0.6 |
| CN1CSCC(C)(Br)O1 | 35.1 ± 0.6 |
| C=NOC(C)(Br)CSC | 39.6 ± 0.6 |

| isomer | energy |
|---|---|
| C=C([SiH3])CSC | 0.0 |
| CSC/C=C\[SiH3] | 0.8 ± 0.4 |
| CS[C@@H]1C[C@@H]1[SiH3] | 5.9 ± 0.4 |
| C[S+]1[CH-]CC[SiH2]1 | 23.3 ± 0.4 |

| isomer | energy |
|---|---|
| NC1=CCCSS1 | 0.0 |
| NSC1=CCCS1 | 11.0 ± 0.5 |
| C/C=C\C(=S)SN | 16.8 ± 0.5 |
| NSC(=S)C1CC1 | 21.0 ± 0.5 |

| isomer | energy |
|---|---|
| CN1C(=O)NC1N=C=O | 0.0 |
| C[n+]1[c-]c(=N)o[nH]c1=O | 80.2 ± 0.7 |
| CN1C(=O)NOC2=NC21 | 83.9 ± 0.7 |
| CN1C(O)=NOC2=NC21 | 94.9 ± 0.7 |
| C=NC(=O)NOC1=CN1 | 130.1 ± 0.7 |

| isomer | energy |
|---|---|
| C[C@@H]1[C@@H](N)CO[C@@]1(O)C=O | 0.0 |
| C[C@@H](C(=O)C=O)[C@@H](N)CO | 7.8 ± 0.7 |
| C/C(=C(/O)C=O)C(N)CO | 10.2 ± 0.7 |